Calculated barriers (electronic energies, gas phase; relative to the pair in contact; ±0.3 kcal/mol)

reactant: C=C(C)OC(C)=O.[OH-]
product: C=C(C)OC(=C)[O-].O
barrier: 0.6 kcal/mol

reactant: C=C(C)OC(C)=O.[OH-]
product: C=C([CH2-])OC(C)=O.O
barrier: 8.5 kcal/mol

reactant: C=C(C)OC(C)=O.[OH-]
product: O.[CH-]=C(C)OC(C)=O
barrier: 11.2 kcal/mol